Calculated reaction energies (electronic energies, gas phase; relative to separate molecules; from a machine-learned potential, ±4 kJ/mol)

C#CON=C=O.OC1=COCP1

| product | reaction energy (kJ/mol) |
|---|---|
| O=C=NO/C=C/C1OCP=C1O | -249 |
| C#CO/N=C(/O)OC1=COCP1 | -73 |
| C=C(ON=C=O)OC1=COCP1 | -201 |